Calculated reaction energies (gas phase, electronic energies; reactants and products apart; closed-shell steps only; from a machine-learned potential, ±3 kJ/mol)

reactant: CC(CCl)OC(C)(C)CN
product: C=C(C)OC(C)(C)CN.Cl
reaction energy: 66 kJ/mol

reactant: CC(CCl)OC(C)(C)CN
product: C/C=C\Cl.CC(C)(O)CN
reaction energy: 49 kJ/mol

reactant: CC(CCl)OC(C)(C)CN
product: C/C=C/Cl.CC(C)(O)CN
reaction energy: 51 kJ/mol

reactant: CC(CCl)OC(C)(C)CN
product: CC(=O)CCl.CC(C)CN
reaction energy: 21 kJ/mol

reactant: CC(CCl)OC(C)(C)CN
product: C=N.CC(C)OC(C)CCl
reaction energy: 92 kJ/mol

reactant: C=CONC=O.CP/C(O)=N/O
product: C=CONC(O)N(O)C(=O)PC
reaction energy: -36 kJ/mol

reactant: CCC(CCl)CPF
product: C=C(CC)CPF.Cl
reaction energy: 64 kJ/mol

reactant: CCC(CCl)CPF
product: CCC(Cl)CCPF
reaction energy: -16 kJ/mol

reactant: CCC(CCl)CPF
product: CCC1CP(F)C1.Cl
reaction energy: 28 kJ/mol

reactant: CCC(CCl)CPF
product: CCC(CF)CPCl
reaction energy: 20 kJ/mol

reactant: CCC(CCl)CPF
product: CCC(C)(CCl)PF
reaction energy: -2 kJ/mol

reactant: CCC(CCl)CPF
product: CC(CCl)CCPF
reaction energy: -5 kJ/mol

reactant: CCC(CCl)CPF
product: CC[C@@H](C)[C@@H](Cl)PF
reaction energy: -1 kJ/mol

reactant: C=C/C(=C/CNN)C(C)O
product: C[C@@H](O)C1=CC[C@@H]1CNN
reaction energy: 32 kJ/mol

reactant: C=C/C(=C/CNN)C(C)O
product: C=CC(=C/C)/C=C/NN.O
reaction energy: 25 kJ/mol

reactant: C=C/C(=C/CNN)C(C)O
product: CC1OCC/C1=C/CNN
reaction energy: -30 kJ/mol

reactant: C=C/C(=C/CNN)C(C)O
product: C=C[C@@H]([C@H](C)O)[C@@H]1CNN1
reaction energy: 44 kJ/mol

reactant: C=C/C(=C/CNN)C(C)O
product: C=C/C=C/CNN.CC=O
reaction energy: 54 kJ/mol

reactant: C=CNC(O)(S)OCCl
product: C/C=[NH+]\C(O)([S-])OCCl
reaction energy: 27 kJ/mol

reactant: C=CNC(O)(S)OCCl
product: C=CNC(=O)OCCl.S
reaction energy: -60 kJ/mol

reactant: C=CNC(O)(S)OCCl
product: CC=N.O=C(S)OCCl
reaction energy: -25 kJ/mol

reactant: C=CNC(O)(S)OCCl
product: C=C/N=C(\O)OCCl.S
reaction energy: 32 kJ/mol

reactant: C=CNC(O)(S)OCCl
product: C=CNC(=S)OCCl.O
reaction energy: -27 kJ/mol

reactant: C=CNC(O)(S)OCCl
product: C=CN.O=C(S)OCCl
reaction energy: -12 kJ/mol

reactant: ClCSC1NOC=CS1
product: N=CSCCl.O=CC=S
reaction energy: -52 kJ/mol

reactant: ClCSC1NOC=CS1
product: O/C=C\S/C=N/SCCl
reaction energy: -101 kJ/mol

reactant: ClCSC1NOC=CS1
product: S/C=C\O/N=C/SCCl
reaction energy: 25 kJ/mol

reactant: ClCSC1NOC=CS1
product: S=CCO/N=C/SCCl
reaction energy: 33 kJ/mol